Calculated reactions and barriers (gas phase, electronic energies; relative to separate molecules; machine-learned potential, ±0.6 kcal/mol)

C1S[C@@H]1[C@H]1[CH2:1][O:2]1.[OH2:3]>>C1S[C@@H]1[C@@H]([CH2:1][OH:3])[OH:2]
broken C1–O2, O3–H4; formed C1–O3, O2–H4
activation energy 49 kcal/mol   ΔE -27 kcal/mol

* * *

CCC(C1=NN=CC1=[CH2:1])=[CH2:2]>>CCC1=C2N=NC=C2[CH2:1][CH2:2]1
formed C1–C2
activation energy 35 kcal/mol   ΔE -10 kcal/mol